Lowest calculated barriers found (electronic energies, gas phase; products apart, ions in contact; closed-shell steps only)

OC1=CCP2CC=C2C1(S)Cl
  C=CC1=PCC=C(O)C1(S)Cl   energy change -2 ± 3 kJ/mol   activation energy 95 ± 3 kJ/mol
  Cl.OC1=CCP2CC=C2C1=S   energy change 15 ± 3 kJ/mol   activation energy 153 ± 3 kJ/mol
  O[C@]12CCP3CC=C3[C@@]1(Cl)S2   energy change -7 ± 3 kJ/mol   activation energy 188 ± 3 kJ/mol
  O[C@]12C=CP3CC[C@@]31[C@]2(S)Cl   energy change 40 ± 3 kJ/mol   activation energy 252 ± 3 kJ/mol
  O=C=CCP1CC=C1C(S)Cl   energy change 41 ± 3 kJ/mol   activation energy 399 ± 3 kJ/mol

---

CN1C(=O)CCCN1F
  C/N=N/CCCC(=O)F   energy change -113 ± 3 kJ/mol   activation energy 74 ± 3 kJ/mol
  CN1NC(F)CCC1=O   energy change -151 ± 3 kJ/mol   activation energy 200 ± 3 kJ/mol
  CN1C(O)=CCCN1F   energy change 86 ± 3 kJ/mol   activation energy 295 ± 3 kJ/mol

---

CC1(Br)COCSC1(N)N
  CC(Br)(COCS)C(=N)N   energy change 30 ± 3 kJ/mol   activation energy 142 ± 3 kJ/mol
  CC(Br)COCSC(=N)N   energy change 28 ± 3 kJ/mol   activation energy 303 ± 3 kJ/mol
  C[C@]1(Br)COC[C@@]1(N)SN   energy change 43 ± 3 kJ/mol   activation energy 345 ± 4 kJ/mol

---

N#CP(Cl)C1CO1
  N#CP1OCC1Cl   energy change -34 ± 2 kJ/mol   activation energy 214 ± 2 kJ/mol
  O=CCN=C=PCl   energy change 13 ± 2 kJ/mol   activation energy 228 ± 2 kJ/mol
  N#CP(Cl)CC=O   energy change -105 ± 2 kJ/mol   activation energy 235 ± 9 kJ/mol
  N#COC/C=P/Cl   energy change 5 ± 2 kJ/mol   activation energy 275 ± 2 kJ/mol
  ClP=C=NC1CO1   energy change 93 ± 2 kJ/mol   activation energy 289 ± 2 kJ/mol
  Cl.N#C/P=C1/CO1   energy change 139 ± 2 kJ/mol   activation energy 318 ± 2 kJ/mol
  ClC1=NP1C1CO1   energy change 160 ± 2 kJ/mol   activation energy 339 ± 9 kJ/mol

---

C#CC1(C)CN1CF
  C=C=C(C)C/N=C\F   energy change -86 ± 2 kJ/mol   activation energy 147 ± 2 kJ/mol
  C=C=C(C)C/N=C/F   energy change -85 ± 2 kJ/mol   activation energy 157 ± 2 kJ/mol
  C#C[C-](C)[N+](=C)CF   energy change 67 ± 2 kJ/mol   activation energy 170 ± 3 kJ/mol
  C#CC(=C)CNCF   energy change -54 ± 2 kJ/mol   activation energy 249 ± 2 kJ/mol
  C=NCC(C)=C=CF   energy change -33 ± 2 kJ/mol   activation energy 273 ± 3 kJ/mol
  C#CC(C)(C)/N=C/F   energy change -87 ± 2 kJ/mol   activation energy 284 ± 9 kJ/mol

---

CC(=O)ONCC(C)(C)C
  CC(=O)O.CC(C)(C)C=N   energy change -101 ± 3 kJ/mol   activation energy 179 ± 3 kJ/mol
  CC(=O)OC(N)C(C)(C)C   energy change -165 ± 3 kJ/mol   activation energy 245 ± 3 kJ/mol
  CC(=O)OCNC(C)(C)C   energy change -138 ± 3 kJ/mol   activation energy 267 ± 3 kJ/mol
  CC(C)(C)CN1OC1(C)O   energy change 80 ± 3 kJ/mol   activation energy 287 ± 3 kJ/mol
  C=C(O)ONCC(C)(C)C   energy change 112 ± 3 kJ/mol   activation energy 316 ± 3 kJ/mol

---

CC(=O)ONC[N+](=O)[O-]
  C=NOC(C)=O.O=NO   energy change 54 ± 3 kJ/mol   activation energy 142 ± 3 kJ/mol
  CC(=O)ONCON=O   energy change -1 ± 3 kJ/mol   activation energy 206 ± 3 kJ/mol
  CC(=O)O[N+](=O)CN[O-]   energy change 165 ± 9 kJ/mol   activation energy 225 ± 3 kJ/mol
  C=N.CC(=O)[O-].O=[N+]=O   energy change 230 ± 9 kJ/mol   activation energy 245 ± 9 kJ/mol
  CC(=O)ON/C=[N+](\[O-])O   energy change 68 ± 3 kJ/mol   activation energy 281 ± 3 kJ/mol

---

CC(=O)ONCCl
  C=NOC(C)=O.Cl   energy change 58 ± 2 kJ/mol   activation energy 165 ± 2 kJ/mol
  CC(=O)O.N=CCl   energy change -101 ± 2 kJ/mol   activation energy 191 ± 2 kJ/mol
  CC(=O)OCNCl   energy change -40 ± 2 kJ/mol   activation energy 252 ± 3 kJ/mol
  C=C(O)ONCCl   energy change 125 ± 2 kJ/mol   activation energy 336 ± 2 kJ/mol